Computed barriers and reaction energies (gas phase, electronic energies; closed-shell steps only; from a machine-learned potential)

C=CC1=[NH+][CH2:2][BH-:1]1SC → C=C/C([NH+]=[CH2:2])=[BH-:1]/SC (ring opening): broken B1–C2; reaction energy 0 ± 1 kcal/mol   barrier 28 ± 1 kcal/mol

C(C1=[NH+]C[BH-]1S[CH3:2])=[CH2:1] → C(=C1\NC[BH-]1[S+]=[CH2:2])/[CH3:1] ([1,6] hydrogen shift): broken C2–H3; formed C1–H3; reaction energy 27 ± 1 kcal/mol   barrier 36 ± 1 kcal/mol

C=[CH:1]C1=[NH+]C[BH-]1[S:2]C → C=[C:1]=C1NC[BH-]1[SH+:2]C ([1,4] hydrogen shift): broken C1–H3; formed S2–H3; reaction energy 38 ± 1 kcal/mol   barrier 51 ± 1 kcal/mol

C=CC1=[NH+:2]C[BH-]1[S:1]C → C=CC1=[N:2]C[BH-]1[SH+:1]C ([1,4] hydrogen shift): broken N2–H3; formed S1–H3; reaction energy 22 ± 1 kcal/mol   barrier 53 ± 1 kcal/mol


CC1(C)[C:2](=[CH2:1])CC=C[C:3]1=[C:4]=O → CC1(C)[C@:2]23CC=C[C@:3]12[C:4](=O)[CH2:1]3 (rearrangement): formed C1–C4, C2–C3; reaction energy 18 ± 1 kcal/mol   barrier 56 ± 1 kcal/mol

C=C1C(C)(C)C(=[C:2]=O)C=C[CH2:1]1 → C=C1C(C)(C)C([CH:2]=O)=CC=[CH:1]1 ([1,5] hydrogen shift): broken C1–H3; formed C2–H3; reaction energy -8 ± 1 kcal/mol   barrier 65 ± 1 kcal/mol

CC1(C)C(=C=O)C=C[CH2:3][C:2]1=[CH2:1] → CC1(C)C(=C=O)C=C[C@H:3]2[CH2:1][C@@H:2]12 (rearrangement): broken C3–H4; formed C1–C3, C2–H4; reaction energy 5 ± 1 kcal/mol   barrier 69 ± 2 kcal/mol

C=[C:1]1C(C)(C)C(=[C:3]=O)C=C[CH2:2]1 → C=[C:1]1C(C)(C)/C(=C\C=[CH2:2])[C:3]1=O ([1,5] shift of a group): broken C1–C2; formed C1–C3; reaction energy 17 ± 1 kcal/mol   barrier 101 ± 1 kcal/mol